Calculated reactions, lowest barriers found (gas phase, electronic energies; products apart; closed-shell steps only)

{
 "reactant": "C[C@H](C(=O)C(=O)F)[C@H]1CO1",
 "reactions_kcal_mol": [
  {
   "product": "C/C(=C/CO)C(=O)C(=O)F",
   "barrier": 57.2,
   "reaction_energy": -10.2,
   "error": 0.7
  },
  {
   "product": "CC(CC=O)C(=O)C(=O)F",
   "barrier": 63.3,
   "reaction_energy": -23.8,
   "error": 2.1
  },
  {
   "product": "CC(=O)C(C)C(=O)C(=O)F",
   "barrier": 64.1,
   "reaction_energy": -28.3,
   "error": 2.1
  }
 ]
}

{
 "reactant": "CC(C)CSNO",
 "reactions_kcal_mol": [
  {
   "product": "CC(C)CS.N=O",
   "barrier": 57.4,
   "reaction_energy": 23.7,
   "error": 2.1
  },
  {
   "product": "C=C(C)C.ONS",
   "barrier": 61.5,
   "reaction_energy": 23.8,
   "error": 0.5
  }
 ]
}

{
 "reactant": "C[C@]12C[C@@]1(O)OO2",
 "reactions_kcal_mol": [
  {
   "product": "CC(=O)CC(=O)O",
   "barrier": 15.6,
   "reaction_energy": -120.0,
   "error": 2.0
  },
  {
   "product": "CC1(OO)CC1=O",
   "barrier": 52.5,
   "reaction_energy": -1.8,
   "error": 0.3
  }
 ]
}